Calculated start, saddle point and product (gas phase, no zero-point energy; ±0.5 kcal/mol)

CPCC(C)(C)S → C=C(C)CPC.S (loss of hydrogen sulfide)

Start (Å)
C -0.77 1.31 -2.70
P 0.47 1.12 -1.35
C -0.45 -0.11 -0.32
C 0.35 -0.72 0.84
C 0.88 0.37 1.77
C -0.55 -1.68 1.62
S 1.72 -1.75 0.22
H -0.72 0.43 -3.34
H -0.52 2.18 -3.31
H -1.78 1.42 -2.32
H 0.12 2.28 -0.62
H -1.36 0.34 0.08
H -0.75 -0.92 -0.99
H 0.06 0.97 2.15
H 1.57 1.03 1.25
H 1.41 -0.08 2.61
H 0.00 -2.15 2.43
H -1.38 -1.12 2.05
H -0.95 -2.45 0.97
H 2.33 -0.79 -0.48

Saddle point (Å), 65 kcal/mol above the start
C -0.88 1.25 -2.75
P 0.29 1.14 -1.32
C -0.69 -0.05 -0.28
C -0.13 -0.37 1.06
C 0.41 0.73 1.90
C -0.24 -1.68 1.57
S 2.21 -1.63 0.21
H -0.81 0.32 -3.32
H -0.57 2.06 -3.40
H -1.91 1.40 -2.44
H -0.15 2.32 -0.68
H -1.69 0.39 -0.13
H -0.82 -0.96 -0.86
H -0.43 1.36 2.23
H 1.09 1.37 1.33
H 0.93 0.35 2.77
H 0.83 -2.18 1.21
H -0.19 -1.77 2.66
H -0.97 -2.33 1.10
H 3.39 -2.05 -0.28

Product (Å), 19 kcal/mol from the start
C -0.86 1.27 -2.62
P 0.24 0.93 -1.18
C -0.97 -0.00 -0.11
C -0.41 -0.36 1.23
C -0.12 0.78 2.16
C -0.16 -1.63 1.57
S 2.93 -1.77 -0.91
H -1.02 0.34 -3.16
H -0.37 1.97 -3.29
H -1.83 1.67 -2.32
H 0.09 2.19 -0.55
H -1.88 0.59 0.00
H -1.23 -0.91 -0.66
H -1.01 1.39 2.31
H 0.64 1.44 1.74
H 0.23 0.43 3.13
H 2.05 -1.54 0.07
H 0.25 -1.88 2.54
H -0.38 -2.44 0.89
H 3.48 -2.80 -0.27

Changing bonds at start, saddle and product (Å; atoms numbered as listed): C4–S7 1.83, 2.79, 4.21; C6–H17 1.09, 1.23, 2.67; S7–H17 2.83, 1.79, 1.34


C[C@@H]1CN(P)[C@@H](N)ON1 → CC(CNP)NOC=N

Start (Å)
C -1.24 -1.35 2.01
C -0.87 -0.18 1.12
C -0.71 -0.62 -0.33
N 0.10 0.34 -1.06
P 0.09 0.34 -2.76
C 1.43 0.52 -0.46
N 1.70 1.93 -0.38
O 1.45 -0.05 0.83
N 0.36 0.46 1.61
H -2.13 -1.86 1.63
H -1.42 -1.02 3.02
H -0.41 -2.07 2.03
H -1.65 0.59 1.18
H -0.26 -1.62 -0.37
H -1.68 -0.68 -0.82
H -1.30 0.49 -2.94
H 0.07 -1.05 -3.06
H 2.20 -0.05 -0.99
H 1.33 2.41 -1.18
H 2.70 2.11 -0.31
H 0.35 1.45 1.36

Saddle point (Å), 52 kcal/mol above the start
C -1.42 -1.08 1.96
C -0.71 -0.04 1.11
C -0.68 -0.50 -0.34
N 0.19 0.36 -1.15
P 0.33 0.03 -2.87
C 1.60 0.57 -0.48
N 1.45 1.94 -0.30
O 1.61 -0.29 0.67
N 0.66 0.18 1.63
H -2.44 -1.26 1.61
H -1.47 -0.74 3.00
H -0.87 -2.02 1.94
H -1.24 0.91 1.17
H -0.30 -1.52 -0.40
H -1.69 -0.48 -0.76
H -1.06 0.00 -3.12
H 0.40 -1.38 -2.76
H 2.40 0.17 -1.10
H 0.22 1.54 -0.95
H 2.30 2.47 -0.37
H 0.83 1.19 1.61

Product (Å), 4 kcal/mol from the start
C -1.24 -1.05 1.91
C -0.94 0.10 0.97
C -1.07 -0.32 -0.49
N -0.92 0.83 -1.38
P -0.24 0.72 -2.93
C 2.43 0.07 0.42
N 2.54 1.23 -0.08
O 1.34 -0.34 1.08
N 0.35 0.70 1.28
H -2.27 -1.39 1.78
H -1.10 -0.74 2.94
H -0.58 -1.89 1.71
H -1.65 0.92 1.16
H -0.28 -1.03 -0.73
H -2.02 -0.83 -0.65
H -0.73 -0.53 -3.39
H 1.01 0.17 -2.57
H 3.15 -0.74 0.39
H -1.68 1.48 -1.33
H 3.43 1.33 -0.55
H 0.58 1.38 0.55

Bond lengths, start to saddle to product (Å; atoms in order): N4–C6 1.46, 1.57, 3.87; N7–H19 1.01, 1.45, 4.41; N4–H19 2.41, 1.19, 1.01


CN[C@@H]1[C@@H]2CN[C@@H]21 → C=CC(C=N)NC

Start (Å)
C 1.00 1.93 0.33
N 0.78 0.62 0.94
C -0.56 0.17 0.77
C -0.92 -1.26 0.56
C 0.05 -1.92 -0.40
N -0.24 -0.90 -1.44
C -1.19 -0.23 -0.54
H 2.05 2.20 0.40
H 0.69 1.99 -0.72
H 0.43 2.68 0.89
H 1.43 -0.05 0.56
H -1.26 0.68 1.42
H -1.62 -1.79 1.19
H -0.27 -2.91 -0.73
H 1.10 -1.99 -0.08
H 0.55 -0.31 -1.68
H -2.12 0.17 -0.91

Saddle point (Å), 32 kcal/mol above the start
C 0.61 2.16 0.96
N 0.18 0.79 1.17
C -0.70 0.22 0.13
C -1.18 -1.17 0.38
C -0.24 -2.09 -0.23
N 0.38 -1.19 -1.43
C 0.11 0.05 -1.14
H 1.23 2.48 1.80
H -0.28 2.80 0.94
H 1.17 2.35 0.04
H 0.96 0.17 1.36
H -1.51 0.94 0.01
H -2.22 -1.34 0.14
H -0.66 -2.99 -0.65
H 0.69 -2.32 0.30
H 1.16 -1.40 -2.04
H 0.54 0.84 -1.75

Product (Å), -21 kcal/mol from the start
C 0.81 1.82 1.03
N 0.54 0.40 0.87
C -0.41 0.07 -0.19
C -1.03 -1.28 -0.00
C -0.90 -2.02 1.10
N 0.15 -0.68 -2.44
C 0.21 0.23 -1.56
H 1.54 1.95 1.83
H -0.11 2.31 1.34
H 1.18 2.33 0.14
H 1.40 -0.12 0.72
H -1.21 0.82 -0.12
H -1.60 -1.65 -0.84
H -1.38 -2.99 1.17
H -0.32 -1.67 1.94
H 0.65 -0.39 -3.28
H 0.73 1.17 -1.72

Bond lengths, start to saddle to product (Å; atoms in order): C4–C7 1.54, 2.33, 2.50; C5–N6 1.49, 1.62, 3.93